N#CCF with 13 partners: lowest computed barriers found (electronic energies, gas phase; relative to separate molecules; closed-shell steps only)

| partner | products | barrier (kcal/mol) | reaction energy (kcal/mol) |
|---|---|---|---|
| methylenetrimethylphosphorane | CP1(C)(C)CC(CF)=N1 | 5.7 ± 0.6 | -13.7 ± 0.6 |
| nitrone | CN1CN=C(CF)O1 | 10.7 ± 0.6 | -25.9 ± 0.6 |
| ozone | FCC1=NOOO1 | 17.6 ± 0.8 | -18.2 ± 0.7 |
| formic acid | N=C(CF)OC=O | 21.6 ± 0.5 | -3.5 ± 0.5 |
| hydrazoic acid | [N-]=[N+]=NC(=N)CF | 21.9 ± 0.5 | -10.6 ± 0.5 |
| isoprene | CC1=CCN=C(CF)C1 | 26.5 ± 0.6 | -28.5 ± 0.6 |
| methanethiol | CSC(=N)CF | 48.7 ± 0.4 | -15.7 ± 0.4 |
| hydrogen sulfide | N=C(S)CF | 49.7 ± 0.4 | -10.6 ± 0.3 |
| hydrazine | N=C(CF)NN | 50.0 ± 0.4 | -20.9 ± 0.4 |
| methanol | COC(=N)CF | 50.9 ± 0.4 | -18.9 ± 0.4 |
| phosphine | N=C(P)CF | 51.9 ± 0.4 | -10.2 ± 0.3 |
| water | N=C(O)CF | 53.9 ± 0.3 | -14.7 ± 0.3 |
| trimethylamine | CN(C)CC(=N)CF | 64.6 ± 0.6 | -14.0 ± 0.6 |